Calculated reactions, lowest barriers found (electronic energies, gas phase; products apart; ±0.4 kcal/mol)

From CCC(Cl)OO

| product | barrier (kcal/mol) | reaction energy (kcal/mol) |
|---|---|---|
| C/C=C/OO.Cl | 40.0 | 22.5 |
| CCC(O)OCl | 49.4 | -19.8 |
| CC(CCl)OO | 72.6 | 2.7 |

From NCCC(O)F

| product | barrier (kcal/mol) | reaction energy (kcal/mol) |
|---|---|---|
| F.NCCC=O | 22.5 | 11.9 |
| F.NC/C=C/O | 58.7 | 21.3 |
| C=CC(O)F.N | 63.5 | 18.4 |
| NC/C=C/F.O | 81.2 | 24.7 |